Calculated reactions and barriers (gas phase, no zero-point energy; relative to separate molecules; products apart, ions in contact; machine-learned potential)

CC(=[O:3])[OH:4].FCC[C:1]#[N:2]>>CC([O:3][C:1](CCF)=[NH:2])=[O:4]
broken O4-H5; formed C1-O3, N2-H5
Ea = 21.5 ± 0.6 kcal/mol   ΔE -1.4 ± 0.6 kcal/mol

FCC[C:1]#[N:2].OC([CH3:3])=[O:4]>>OC(=[CH2:3])[O:4][C:1](CCF)=[NH:2]
broken C3-H5; formed C1-O4, N2-H5
Ea = 45.7 ± 0.6 kcal/mol   ΔE +19.0 ± 0.7 kcal/mol

C[C:3](O)=[O:4].FC[CH2:1]C#[N:2]>>C[C:3](O)([N:2]=C=[CH:1]CF)[OH:4]
broken C1-H5; formed N2-C3, H5-O4
Ea = 48.1 ± 0.6 kcal/mol   ΔE +28.5 ± 0.6 kcal/mol

FCC[C:1]#[N:2].O=C(O)[CH3:3]>>O=C(O)[CH2:3][C:1](CCF)=[NH:2]
broken C3-H4; formed C1-C3, N2-H4
Ea = 89.8 ± 0.7 kcal/mol   ΔE -4.9 ± 0.7 kcal/mol

CN[C@@H:1]([F:2])[C@@H:3](F)CO>>CN/[CH:1]=[C:3](\F)CO.[FH:2]
broken C1-F2, C3-H4; formed F2-H4
Ea = 36.1 ± 0.6 kcal/mol   ΔE +16.8 ± 0.6 kcal/mol

C[NH:1][C@H:2]([C@@H](F)CO)[F:3]>>C/[N:1]=[CH:2]/C(F)CO.[FH:3]
broken N1-H4, C2-F3; formed F3-H4
Ea = 47.8 ± 0.6 kcal/mol   ΔE +12.8 ± 0.6 kcal/mol

CN[C@@H](F)[C@@H:1]([F:2])[CH2:3]O>>CNC(F)/[CH:1]=[CH:3]/O.[FH:2]
broken C1-F2, C3-H4; formed F2-H4
Ea = 63.6 ± 0.6 kcal/mol   ΔE +10.0 ± 0.6 kcal/mol

CN[C@@H:1](F)[C@H:2](CO)[F:3]>>CN/[C:1](F)=[CH:2]/CO.[FH:3]
broken C1-H4, C2-F3; formed F3-H4
Ea = 65.6 ± 0.6 kcal/mol   ΔE +12.7 ± 0.6 kcal/mol

CN[C@@H](F)[C@@H:1](F)[CH2:2][OH:3]>>CNC(F)[C:1](F)=[CH2:2].[OH2:3]
broken C1-H4, C2-O3; formed O3-H4
Ea = 76.1 ± 0.6 kcal/mol   ΔE +12.4 ± 0.6 kcal/mol

N#CC[c:1]1cc[c:2](C(F)(F)F)cc1.[CH:3]#[N:4]>>N#CC[C@:1]12C=C[C@:2](C(F)(F)F)(C=C1)[CH:3]=[N:4]2
formed C1-N4, C2-C3
Ea = 42.8 ± 1.1 kcal/mol   ΔE +20.0 ± 1.1 kcal/mol

N#CCc1c[cH:1]c(C(F)(F)F)c[cH:2]1.[CH:3]#[N:4]>>N#CCC1=C[C@H:1]2C(C(F)(F)F)=C[C@@H:2]1[N:4]=[CH:3]2
formed C1-C3, C2-N4
Ea = 44.0 ± 1.1 kcal/mol   ΔE +20.5 ± 1.1 kcal/mol

COC[Br+:2][CH:1](C)S>>COC[Br:2].C[CH:1]=[SH+]
broken C1-Br2
Ea = 0.9 ± 0.5 kcal/mol   ΔE -0.1 ± 0.5 kcal/mol

C[C@@H](N)N(C)[C@H:1]1[CH2:2][CH2:3][O:4]1>>CC(N)N(C)[CH:1]=[CH2:2].[CH2:3]=[O:4]
broken C1-O4, C2-C3
Ea = 29.9 ± 0.6 kcal/mol   ΔE +10.4 ± 0.6 kcal/mol

C[C@@H](N)N(C)[C@H:1]1[CH2:2][CH2:3][O:4]1>>CC(N)N(C)[CH:1]=[O:4].[CH2:2]=[CH2:3]
broken C1-C2, C3-O4
Ea = 46.9 ± 0.6 kcal/mol   ΔE -10.7 ± 0.6 kcal/mol

C[C@@H:1]([NH2:2])[N:3](C)[C@H]1CCO1>>C[CH:1]=[NH:2].C[NH:3]C1CCO1
broken C1-N3, N2-H4; formed N3-H4
Ea = 58.6 ± 0.6 kcal/mol   ΔE +17.7 ± 0.6 kcal/mol

[O+]#[C:1]C([CH:2]=[CH2:3])=[SiH-:4]>>O=[CH:1]C1=[Si:4]2[CH:2]1[CH2:3]2
broken Si4-H5; formed C1-H5, C2-Si4, C3-Si4
Ea = 13.7 ± 0.4 kcal/mol   ΔE +0.4 ± 0.4 kcal/mol

C=CC([C:2]#[O+:1])=[SiH-:3]>>C=CC1=[C:2]2[O:1][SiH:3]12
formed O1-Si3, C2-Si3
Ea = 26.0 ± 0.4 kcal/mol   ΔE +23.7 ± 0.4 kcal/mol

C=[CH:1]C(C#[O+])=[SiH-:2]>>C=[C:1]1C(=C=O)[SiH2:2]1
broken C1-H3; formed C1-Si2, Si2-H3
Ea = 45.0 ± 0.5 kcal/mol   ΔE +8.1 ± 0.4 kcal/mol

C=[CH:2][C:1](C#[O+])=[SiH-:3]>>C=[CH:2][SiH:3]=[C:1]=C=O
broken C1-C2; formed C2-Si3
Ea = 51.6 ± 2.0 kcal/mol   ΔE -2.2 ± 0.4 kcal/mol

C=CC([C:2]#[O+:1])=[SiH-:3]>>C=CC1=[Si:3]=[C:2]1[OH:1]
broken Si3-H4; formed O1-H4, C2-Si3
Ea = 56.9 ± 0.4 kcal/mol   ΔE +2.4 ± 0.4 kcal/mol

[O+]#C[C:1]([CH:2]=[CH2:3])=[SiH-:4]>>O=C=[C:1]=[CH:2][SiH:4]=[CH2:3]
broken C1-Si4, C2-C3; formed C2-Si4, C3-Si4
Ea = 57.8 ± 0.5 kcal/mol   ΔE +24.8 ± 0.4 kcal/mol

C(#[N:1])[O:2][C@@H:3]1[CH2:4][C@@H:5]1[SH:6]>>C(=[N:1][SH+:6][CH-:5][CH:3]=[CH2:4])=[O:2]
broken O2-C3, C4-C5; formed N1-S6
Ea = 41.3 ± 0.5 kcal/mol   ΔE +8.8 ± 0.5 kcal/mol

S[C@@H:5]1[C@H:3]([O:2]C#[N:1])[CH2:4]1>>S[CH:5]([N:1]=C=[O:2])[CH:3]=[CH2:4]
broken O2-C3, C4-C5; formed N1-C5
Ea = 41.7 ± 0.5 kcal/mol   ΔE -33.6 ± 0.5 kcal/mol

S[C@@H]1[C@H:3]([O:2]C#[N:1])[CH2:4]1>>C(=[NH:1])=[O:2].SC1[CH:3]=[CH:4]1
broken O2-C3, C4-H5; formed N1-H5
Ea = 49.8 ± 0.5 kcal/mol   ΔE +14.0 ± 0.5 kcal/mol

C1[C@@H](O[C:2]#[N:1])[C@H]1[SH:3]>>C1[C@H]2O[C:2](=[NH:1])[S:3][C@@H]12
broken S3-H4; formed N1-H4, C2-S3
Ea = 50.3 ± 0.5 kcal/mol   ΔE -20.4 ± 0.5 kcal/mol

N#CO[C@@H]1[CH2:1][C@@H:2]1[SH:3]>>N#COC([CH3:1])[CH:2]=[S:3]
broken C1-C2, S3-H4; formed C1-H4
Ea = 64.4 ± 0.5 kcal/mol   ΔE -10.9 ± 0.5 kcal/mol

N#CO[C@@H:1]1[CH2:2][C@@H:3]1S>>N#CO[C:1](=[CH2:2])[CH2:3]S
broken C1-H4, C2-C3; formed C3-H4
Ea = 68.4 ± 0.5 kcal/mol   ΔE -10.5 ± 0.5 kcal/mol

NC[CH2:1]C#[N:2].[CH2:3]=[PH:4]>>NC[CH:1]=C=[N:2][PH:4][CH3:3]
broken C1-H5; formed N2-P4, H5-C3
Ea = 27.4 ± 0.5 kcal/mol   ΔE -6.5 ± 0.5 kcal/mol

N#CCC[NH2:1].[CH2:2]=[PH:3]>>N#CCC[NH:1][PH:3][CH3:2]
broken N1-H4; formed N1-P3, H4-C2
Ea = 28.9 ± 0.5 kcal/mol   ΔE -32.5 ± 0.5 kcal/mol

NC[CH2:1]C#[N:2].[CH2:3]=[PH:4]>>NC[CH:1]=C=[N:2][CH2:3][PH2:4]
broken C1-H5; formed N2-C3, H5-P4
Ea = 37.0 ± 0.5 kcal/mol   ΔE +9.0 ± 0.5 kcal/mol

C=[PH:3].NCC[C:1]#[N:2]>>C=[P:3][C:1](CCN)=[NH:2]
broken P3-H4; formed C1-P3, N2-H4
Ea = 40.9 ± 0.5 kcal/mol   ΔE -6.4 ± 0.5 kcal/mol

C=[PH:3].NCC[C:1]#[N:2]>>C=[P:3]/[N:2]=[CH:1]/CCN
broken P3-H4; formed C1-H4, N2-P3
Ea = 53.2 ± 0.5 kcal/mol   ΔE -11.6 ± 0.5 kcal/mol

N#Cc1ccc(C[C:1]#[N:2])cc1.[FH:3]>>N#Cc1ccc(C[C:1](=[NH:2])[F:3])cc1
broken F3-H4; formed C1-F3, N2-H4
Ea = 46.1 ± 0.8 kcal/mol   ΔE -4.7 ± 0.8 kcal/mol

N#CCc1ccc([C:1]#[N:2])cc1.[FH:3]>>N#CCc1ccc([C:1](=[NH:2])[F:3])cc1
broken F3-H4; formed C1-F3, N2-H4
Ea = 47.3 ± 0.8 kcal/mol   ΔE -4.7 ± 0.8 kcal/mol

N#CC[c:1]1ccc(C#N)c[cH:2]1.[FH:3]>>N#CC[C:1]1([F:3])C=CC(C#N)=C[CH2:2]1
broken F3-H4; formed C1-F3, C2-H4
Ea = 62.8 ± 0.9 kcal/mol   ΔE +19.3 ± 0.8 kcal/mol

N#CCc1ccc(C#N)[cH:2][cH:1]1.[FH:3]>>N#CCC1=CC=C(C#N)[CH:2]([F:3])[CH2:1]1
broken F3-H4; formed C1-H4, C2-F3
Ea = 65.1 ± 0.8 kcal/mol   ΔE +18.9 ± 0.8 kcal/mol

N#CC[c:1]1ccc(C#N)c[cH:2]1.[FH:3]>>N#CC[C@H:1]1C=CC(C#N)=C[C@@H:2]1[F:3]
broken F3-H4; formed C1-H4, C2-F3
Ea = 67.4 ± 0.8 kcal/mol   ΔE +22.4 ± 0.8 kcal/mol

N#CCc1cc[c:1](C#N)[cH:2]c1.[FH:3]>>N#CCC1=C[C@@H:2]([F:3])[C@H:1](C#N)C=C1
broken F3-H4; formed C1-H4, C2-F3
Ea = 67.8 ± 0.8 kcal/mol   ΔE +24.4 ± 0.8 kcal/mol

BrC#COC([S:3][CH2:2][NH2:1])=[O:4]>>BrC#COC(=[S:3])[OH:4].[NH:1]=[CH2:2]
broken N1-H5, C2-S3; formed O4-H5
Ea = 26.8 ± 0.7 kcal/mol   ΔE +33.0 ± 0.6 kcal/mol

O=[C:2](SC[NH2:1])[O:3]C#CBr>>BrC#C[OH:3].O=[C:2]1SC[NH:1]1
broken N1-H4, C2-O3; formed N1-C2, O3-H4
Ea = 40.7 ± 0.7 kcal/mol   ΔE +12.3 ± 0.6 kcal/mol

CP(C)C[C:1]#[N:2].C[NH:3]C>>CP(C)C[C:1](=[NH:2])[N:3](C)C
broken N3-H4; formed C1-N3, N2-H4
Ea = 48.2 ± 0.6 kcal/mol   ΔE -12.0 ± 0.6 kcal/mol

C[NH:3]C.C[P:1](CC#N)[CH3:2]>>C[P:1](CC#N)[N:3](C)C.[CH4:2]
broken P1-C2, N3-H4; formed P1-N3, C2-H4
Ea = 79.4 ± 0.6 kcal/mol   ΔE -6.9 ± 0.6 kcal/mol

CP(C)CC#[N:1].C[NH:2]C>>CP(C)C[C][NH:1][N:2](C)C
broken N2-H3; formed N1-N2, N1-H3
Ea = 88.3 ± 0.7 kcal/mol   ΔE +53.1 ± 0.6 kcal/mol

CO[CH:4]=[CH2:3].[SiH3][CH2:1]C#[N:2]>>CO[CH:4]([N:2]=C=[CH:1][SiH3])[CH3:3]
broken C1-H5; formed N2-C4, H5-C3
Ea = 34.9 ± 0.6 kcal/mol   ΔE -0.9 ± 0.6 kcal/mol

CO[CH:4]=[CH2:3].[SiH3][CH2:1]C#[N:2]>>CO[CH2:4][CH2:3][N:2]=C=[CH:1][SiH3]
broken C1-H5; formed N2-C3, H5-C4
Ea = 49.5 ± 0.6 kcal/mol   ΔE +5.4 ± 0.6 kcal/mol

C=[CH:2][O:3]C.N#CC[SiH3:1]>>C=[CH2:2].C[O:3][SiH2:1]CC#N
broken Si1-H4, C2-O3; formed Si1-O3, H4-C2
Ea = 51.2 ± 0.6 kcal/mol   ΔE -33.8 ± 0.6 kcal/mol

CO[CH:4]=[CH2:3].[SiH3]C[C:1]#[N:2]>>CO[CH:4]1[N:2]=[C:1](C[SiH3])[CH2:3]1
formed C1-C3, N2-C4
Ea = 62.5 ± 0.6 kcal/mol   ΔE -0.2 ± 0.6 kcal/mol

CO[CH:3]=[CH2:2].N#C[CH2:1][SiH3]>>CO[CH2:3][CH2:2][CH:1]([SiH3])C#N
broken C1-H4; formed C1-C2, H4-C3
Ea = 85.0 ± 0.7 kcal/mol   ΔE -19.9 ± 0.6 kcal/mol